Calculated reactions (gas phase, no zero-point energy; products apart; closed-shell steps only; ±0.6 kcal/mol)

O=C(Br)[C@:1]12[CH2:2][C@H:3]1[C@@H:4]2F>>O=C(Br)/[C:1]([CH:3]=[CH2:2])=[CH:4]\F
broken C1–C2, C3–C4
energy change -15.9 kcal/mol, barrier 42.4 kcal/mol

O=[C:1]([Br:2])[C@:3]12C[C@H:4]1[C@@H:5]2F>>O=[C:1]=[C:3](C/[CH:4]=[CH:5]\F)[Br:2]
broken C1–Br2, C3–C4, C3–C5; formed Br2–C3
energy change -2.5 kcal/mol, barrier 43.1 kcal/mol

O=C(Br)[C@:1]12[CH2:2][C@H:3]1[C@@H:4]2F>>O=C(Br)[C:1](=[CH2:2])/[CH:3]=[CH:4]/F
broken C1–C4, C2–C3
energy change -20.4 kcal/mol, barrier 46.9 kcal/mol

O=[C:1](Br)[C@:2]12C[C@H:3]1[C@@H:4]2F>>O=[C:1](Br)[CH:3]1C/[C:2]1=[CH:4]\F
broken C1–C2, C3–C4; formed C1–C3
energy change -2.0 kcal/mol, barrier 69.2 kcal/mol

* * *

COCOS(=O)([CH3:1])=[O:2]>>COCOS(=O)(=[CH2:1])[OH:2]
broken C1–H3; formed O2–H3
energy change 48.3 kcal/mol, barrier 68.4 kcal/mol

CO[CH2:1]O[S:2](C)(=O)=[O:3]>>CO[CH:1]1O[S:2]1(C)(=O)[OH:3]
broken C1–H4; formed C1–S2, O3–H4
energy change 63.3 kcal/mol, barrier 74.4 kcal/mol

CS(=O)(=O)[O:2][CH2:1][O:3][CH3:4]>>CS(=O)(=O)[O:2][CH3:4].[CH2:1]=[O:3]
broken C1–O2, O3–C4; formed O2–C4
energy change 14.4 kcal/mol, barrier 74.6 kcal/mol

C[S:1](=O)(OCO[CH3:3])=[O:2]>>C[S:1]1(=O)([OH:2])OCO[CH2:3]1
broken C3–H4; formed S1–C3, O2–H4
energy change 39.8 kcal/mol, barrier 82.4 kcal/mol

CO[CH2:1][O:2][S:3](C)(=O)=O>>CO[CH:1]=[O:2].C[SH:3](=O)=O
broken C1–H4, O2–S3; formed S3–H4
energy change 9.2 kcal/mol, barrier 86.9 kcal/mol